Calculated reactions, lowest barriers found (electronic energies, gas phase; closed-shell steps only; from a machine-learned potential, ±0.6 kcal/mol)

Reactant: C#CC1(C)CCC=NO1
Product: C#CC(=C)CCCN=O
Barrier: 65 kcal/mol
Reaction energy: 24 kcal/mol

Reactant: C#CC1(C)CCC=NO1
Product: C#CC1(C)CC[C]NO1
Barrier: 78 kcal/mol
Reaction energy: 34 kcal/mol

Reactant: C#CC1(C)CCC=NO1
Product: C#CC1(C)CCC(=N)O1
Barrier: 86 kcal/mol
Reaction energy: -39 kcal/mol


Reactant: CO/C(C)=C/B(C=C=O)CN
Product: CO/C(C)=C/B1C=C([O-])[NH2+]C1
Barrier: 1 kcal/mol
Reaction energy: -4 kcal/mol

Reactant: CO/C(C)=C/B(C=C=O)CN
Product: COC1=CB(CN)CC(=O)C1
Barrier: 76 kcal/mol
Reaction energy: -13 kcal/mol